Computed reactions, easiest found (gas phase, electronic energies; relative to separate molecules; products apart, ions in contact; closed-shell steps only)

[BH3-][N+]#CCC
* BN=CCC, activation energy 0.98 ± 0.02 eV, ΔE = -0.74 ± 0.02 eV  ([1,3] hydrogen shift)
* CCC1=[NH+][BH2-]1, activation energy 2.24 ± 0.02 eV, ΔE = 0.49 ± 0.02 eV
* BN=C=C.C, activation energy 3.72 ± 0.02 eV, ΔE = 0.31 ± 0.02 eV  (loss of methane)
* [BH3-][NH+]=C=CC, activation energy 4.19 ± 0.02 eV, ΔE = 1.06 ± 0.02 eV
* B[N+]#[C-].CC, activation energy 4.22 ± 0.02 eV, ΔE = 0.48 ± 0.02 eV  (loss of ethane)

---

CC1CC12C=C[C+](F)C=C2
* FC1=CC2CCCC2=C[CH+]1, activation energy 1.66 ± 0.03 eV, ΔE = -0.01 ± 0.03 eV
* C=CCC1=C[CH+]C(F)=CC1, activation energy 3.38 ± 0.09 eV, ΔE = 0.82 ± 0.03 eV
* CC1C[C+]2C=CC1(F)C=C2, activation energy 3.48 ± 0.03 eV, ΔE = 2.42 ± 0.03 eV

---

CC1C=CCCN1N
* CC1C=C[CH-]C[NH+]1N, activation energy 2.90 ± 0.02 eV, ΔE = 2.32 ± 0.03 eV  (hydrogen shift)
* CC1=C[CH-]CCN1[NH3+], activation energy 3.04 ± 0.03 eV, ΔE = 3.01 ± 0.03 eV  ([1,3] hydrogen shift)
* C/C=C/CC/C=N/N, activation energy 3.18 ± 0.03 eV, ΔE = 0.28 ± 0.02 eV
* C/C=C/CC/C=N\N, activation energy 3.35 ± 0.02 eV, ΔE = 0.29 ± 0.02 eV

---

CSC1CCCO/C1=N\O
* C=CCC(SC)C(=O)NO, activation energy 2.67 ± 0.03 eV, ΔE = 0.08 ± 0.03 eV
* C=CCC(SC)/C(O)=N/O, activation energy 3.30 ± 0.03 eV, ΔE = 0.31 ± 0.03 eV
* CSC(=C=NO)CCCO, activation energy 3.76 ± 0.03 eV, ΔE = 1.34 ± 0.03 eV
* C/[S+]=C\CCCOC#N.[OH-], activation energy 3.88 ± 0.09 eV, ΔE = 3.28 ± 0.09 eV  (loss of hydroxide)

---

CC1=C(OCN)CCS1
* C=N.CC1SCCC1=O, activation energy 1.57 ± 0.03 eV, ΔE = 0.34 ± 0.03 eV
* C=N.CC1=C(O)CCS1, activation energy 2.13 ± 0.09 eV, ΔE = 0.77 ± 0.03 eV
* CC1(CN)SCCC1=O, activation energy 2.20 ± 0.03 eV, ΔE = -0.78 ± 0.03 eV  ([1,3] shift of a group)
* C/C=C(/OCN)C(C)=S, activation energy 3.38 ± 0.03 eV, ΔE = 0.64 ± 0.03 eV
* C=CC(OCN)C(C)=S, activation energy 3.39 ± 0.03 eV, ΔE = 0.87 ± 0.03 eV

---

C/N=C1/NC1F.C=CCCCS
* C=CCCCS/C(=N/C)C(N)F, activation energy 1.69 ± 0.04 eV, ΔE = -2.04 ± 0.04 eV
* C=CCCCS.CNC1=NC1F, activation energy 1.81 ± 0.04 eV, ΔE = -0.52 ± 0.04 eV  (hydrogen shift, carried by another molecule)

---

C=C(S)[C@@H](C)[C@H](C)F
* CC(=S)[C@@H](C)[C@H](C)F, activation energy 2.36 ± 0.03 eV, ΔE = -0.22 ± 0.02 eV  ([1,3] hydrogen shift)
* C[C@@H]([C@H](C)F)[C@@H]1CS1, activation energy 2.47 ± 0.09 eV, ΔE = -0.14 ± 0.02 eV
* C=C=S.CCC(C)F, activation energy 3.37 ± 0.02 eV, ΔE = 1.02 ± 0.02 eV

---

C/N=C/C1CCC(Cl)=C1C
* C=C=C(Cl)CC/C=C/NC, activation energy 2.73 ± 0.03 eV, ΔE = 1.72 ± 0.03 eV
* C=N[C@@H]1[C@@H]2CC[C@@H](Cl)[C@]12C, activation energy 2.74 ± 0.03 eV, ΔE = 0.46 ± 0.03 eV
* C=C1[C@@H]2CC[C@@]1(Cl)N(C)C2, activation energy 3.30 ± 0.03 eV, ΔE = 0.32 ± 0.03 eV
* C/N=C/[C@@H]1CC=C[C@@]1(C)Cl, activation energy 3.73 ± 0.09 eV, ΔE = 0.10 ± 0.03 eV

---

F/C=C1/CCNOC1
* C=C(CF)CCN=O, activation energy 2.18 ± 0.03 eV, ΔE = 0.53 ± 0.02 eV
* NC1C/C(=C/F)CO1, activation energy 3.47 ± 0.02 eV, ΔE = -1.64 ± 0.02 eV

---

CC/C(=C\N)C(C)(S)OC
* CC/C(=C\N)C(C)=S.CO, activation energy 1.70 ± 0.03 eV, ΔE = 0.23 ± 0.03 eV  (loss of methanol)
* C.CC/C(=C\N)C(=S)OC, activation energy 3.75 ± 0.09 eV, ΔE = -0.15 ± 0.03 eV  (loss of methane)
* CCC#CN.CO.C[C]S, activation energy 5.04 ± 0.03 eV, ΔE = 4.53 ± 0.03 eV

---

ClC1=C=C2NC2CC1
* N=C1C2=C(Cl)CCC12, activation energy 0.99 ± 0.09 eV, ΔE = -0.96 ± 0.02 eV  ([1,3] shift of a group)
* C=CNC#CC(=C)Cl, activation energy 1.12 ± 0.03 eV, ΔE = -1.39 ± 0.02 eV
* ClC1=C=C=NCCC1, activation energy 1.75 ± 0.02 eV, ΔE = -1.24 ± 0.02 eV
* N=CC1=C=C(Cl)CC1, activation energy 2.47 ± 0.09 eV, ΔE = -0.74 ± 0.09 eV
* C=C.ClC#CC1=CN1, activation energy 3.06 ± 0.02 eV, ΔE = 2.08 ± 0.02 eV  (retro-[4+2] cycloaddition)

---

C[C@@]1(N=C=O)C[C@@H]1N=N
* CC1=NC(=O)NN=CC1, activation energy 1.35 ± 0.03 eV, ΔE = -1.11 ± 0.03 eV  ([3,3] sigmatropic shift)
* CC1(N=C=O)C=NNC1, activation energy 2.01 ± 0.03 eV, ΔE = -1.09 ± 0.03 eV  ([1,3] shift of a group)
* C/C=C(/C)N=C=O.N#N, activation energy 2.07 ± 0.03 eV, ΔE = -2.77 ± 0.03 eV  (loss of nitrogen)
* C=C(C/C=N/N)N=C=O, activation energy 2.59 ± 0.03 eV, ΔE = -0.55 ± 0.03 eV
* CC1=CC1N=N.N#CO, activation energy 3.48 ± 0.03 eV, ΔE = 2.68 ± 0.03 eV